Isomers, calculated energies in kcal/mol (gas phase, no zero-point energy; best shapes found; from a machine-learned potential)

N=c1on(CO)c(=O)s1  0
N#CSC(=O)N(O)CO  10 ± 1
N#CS/C(=N\O)OCO  24 ± 1
N#CSC1(O)OCN1O  34 ± 1

CC1=CC=[O+]CC1(N)N[S-]  0
CC1=CCOCC1(N)N=S  1 ± 2
C[C@@]12CCOC[C@]1(N=S)N2  9 ± 2

CC(N)O/N=C\O  0
CC(N)ONC=O  2 ± 1
C[C@@H]1N[C@@H](O)NO1  6 ± 1

C=C1CC(C(C)Cl)=C[SiH2]1  0
C=C(C)[SiH2]C#CC(C)Cl  23 ± 1
CC(Cl)=C=C1[SiH2]C1(C)C  48 ± 1

C=CC(=O)C(=O)SN  0
NSc1occc1O  1 ± 1
C=C=C(O)C(=O)SN  19 ± 1
C=C/C(O)=C(/[O-])[S+]=N  41 ± 2
C=C1OC(SN)=C1O  46 ± 1
C=C1C(=O)C1(O)SN  51 ± 1

CC(C(=O)Cl)c1cccs1  0
C=C=C(C=S)C(C)C(=O)Cl  45 ± 1
CC(C#CCC=S)C(=O)Cl  53 ± 1
C/C(C#CCC=S)=C(\O)Cl  66 ± 1
CC(C(=O)Cl)C1=C=CCS1  72 ± 1
CC1=C=C(CC=S)OC1Cl  94 ± 1